Isomers by computed energy, kcal/mol (gas phase, electronic energies; best shapes found; from a machine-learned potential)

BC1=COCC(O)=N1  0
BC1=NC(O)CC1=O  2 ± 1
BC(=C/C=O)/N=C\O  12 ± 1
BC1=N[C@@H](O)[C@H]2O[C@@H]12  32 ± 1

C/C(=C/C=O)C(C)(N)Cl  0
COC/C=C(/C)C(=N)Cl  18 ± 1
CO/C=C\C(C)=C(/N)Cl  19 ± 1

NC(=O)C/C=C/CCl  0
N=C(O)C/C=C/CCl  11 ± 1
C=C/C(CCl)=C(\N)O  17 ± 1
NC1(O)CC=C1CCl  30 ± 1
N[C@@]12CC[C@]1(CCl)O2  41 ± 1

C/C([NH+]=O)=C(/[S-])C#N  0
C/C(=N/O)C(=S)C#N  1 ± 1
C/C(N=O)=C(\S)C#N  10 ± 1
CC(N=O)C(=S)C#N  18 ± 1
N#CC(=S)CCN=O  18 ± 1
CC1=C(C#N)SN1O  19 ± 1

Nc1ccc(CC(=O)Cl)cc1  0
Nc1ccc(/C=C(/O)Cl)cc1  18 ± 1
N=C1C=CC(CC(=O)Cl)=CC1  28 ± 1

C=C(C)/C=N\C#CO  0
C=CC/C=N\C#CO  5 ± 1
C=C1N=C=C(O)C1C  14 ± 2
CC1CC1=[N+]=C=C[O-]  15 ± 1
C=CCC#[N+]/[C-]=C\O  18 ± 1
CC1C/C1=N/C#CO  21 ± 1
CC(O)=C=NC1=CC1  23 ± 1
CC1C=C1N=C=CO  27 ± 1